Calculated reaction path (gas phase, no zero-point energy; machine-learned potential, ±0.8 kcal/mol)

CC1=C=NC(C#N)C(CO)=N1 → Cc1[c-][nH+]c(C#N)c(CO)n1 ([1,2] hydrogen shift)

Start (Å)
C -0.71 0.28 2.68
C 0.23 0.18 1.54
C 1.32 0.85 1.19
N 2.03 0.99 0.17
C 1.11 0.89 -0.97
C 0.15 1.99 -1.13
N -0.61 2.85 -1.25
C 0.28 -0.42 -0.69
C -0.16 -1.21 -1.88
O -1.03 -2.25 -1.56
N -0.07 -0.77 0.48
H -0.43 1.11 3.33
H -1.72 0.45 2.32
H -0.71 -0.64 3.26
H 1.70 0.80 -1.89
H -0.64 -0.52 -2.59
H 0.74 -1.60 -2.38
H -1.09 -2.27 -0.59

Saddle point (Å), 48.0 kcal/mol above the start
C -0.36 -0.22 2.86
C 0.33 -0.01 1.56
C 1.39 0.81 1.34
N 1.78 1.35 0.20
C 0.80 1.02 -0.88
C 0.56 1.94 -1.94
N 0.38 2.67 -2.82
C -0.01 -0.15 -0.68
C -0.76 -0.75 -1.85
O -1.35 -1.97 -1.52
N -0.09 -0.78 0.46
H -0.02 0.51 3.58
H -1.44 -0.14 2.72
H -0.15 -1.22 3.24
H 2.05 0.69 -0.80
H -1.51 -0.02 -2.17
H -0.07 -0.88 -2.69
H -1.18 -2.12 -0.58

Product (Å), -28.4 kcal/mol from the start
C 0.05 -0.62 2.85
C 0.33 -0.10 1.48
C 1.56 0.67 1.31
N 1.69 1.05 0.04
C 0.82 0.80 -1.00
C 1.15 1.30 -2.29
N 1.44 1.72 -3.33
C -0.31 0.08 -0.72
C -1.37 -0.26 -1.74
O -1.89 -1.54 -1.52
N -0.54 -0.37 0.53
H 0.04 0.21 3.56
H -0.90 -1.15 2.88
H 0.86 -1.28 3.16
H 2.51 1.59 -0.19
H -2.16 0.50 -1.67
H -0.96 -0.23 -2.75
H -1.98 -1.64 -0.57

Changing bonds at start, saddle and product (Å; atoms numbered as listed): C5–H15 1.09, 1.30, 2.04; N4–H15 2.09, 1.23, 1.01


C=C(Cl)/C(S)=[S+]\[BH2-]CCCBr → C/C(Cl)=C(/S)SBCCCBr ([1,5] hydrogen shift)

Start (Å)
C 2.50 -1.11 -1.14
C 2.38 -0.30 -2.19
Cl 3.77 0.06 -3.16
C 1.11 0.30 -2.64
S -0.23 0.55 -1.71
S 1.08 0.76 -4.31
H 3.46 -1.54 -0.90
H 1.64 -1.35 -0.53
H -0.20 1.15 -4.28
B -0.07 0.11 0.22
C -1.31 0.94 0.83
C -1.49 0.69 2.33
C -1.80 -0.75 2.70
Br -3.52 -1.32 1.98
H -0.19 -1.09 0.25
H 1.03 0.49 0.56
H -2.26 0.69 0.33
H -1.16 2.02 0.69
H -2.27 1.33 2.74
H -0.56 0.94 2.85
H -1.89 -0.88 3.77
H -1.08 -1.45 2.30

Saddle point (Å), 10.4 kcal/mol above the start
C 2.32 -0.69 -0.84
C 2.24 -0.08 -2.07
Cl 3.60 0.79 -2.70
C 1.00 0.04 -2.72
S -0.45 -0.08 -1.86
S 0.97 0.53 -4.39
H 3.23 -0.59 -0.26
H 1.71 -1.56 -0.64
H -0.36 0.66 -4.44
B -0.10 -0.17 0.05
C -1.08 0.85 0.77
C -1.20 0.62 2.28
C -1.94 -0.65 2.65
Br -3.83 -0.56 2.14
H -0.10 -1.32 0.40
H 1.17 0.12 0.07
H -2.09 0.80 0.33
H -0.74 1.88 0.60
H -1.69 1.46 2.77
H -0.20 0.54 2.72
H -1.95 -0.82 3.72
H -1.55 -1.52 2.14

Product (Å), -37.4 kcal/mol from the start
C 3.32 0.77 -0.26
C 2.71 0.35 -1.55
Cl 3.79 -0.53 -2.59
C 1.46 0.56 -1.98
S 0.30 1.48 -1.00
S 0.93 -0.03 -3.55
H 4.23 1.34 -0.44
H 3.60 -0.11 0.33
H -0.29 0.50 -3.46
B -0.69 0.21 -0.24
C -1.87 0.66 0.69
C -1.99 -0.14 1.99
C -2.31 -1.61 1.80
Br -4.07 -1.87 0.99
H -0.42 -0.92 -0.47
H 2.63 1.38 0.32
H -2.80 0.52 0.12
H -1.82 1.72 0.92
H -2.75 0.30 2.63
H -1.05 -0.09 2.54
H -2.36 -2.13 2.75
H -1.61 -2.12 1.15

Bond lengths, start to saddle to product (Å; atoms in order): B10–H16 1.21, 1.31, 3.57; C1–H16 2.76, 1.67, 1.09